Calculated reactions, lowest barriers found (gas phase, electronic energies; reactants and products apart; from a machine-learned potential, ±0.4 kcal/mol)

reaction, reaction energy, barrier (kcal/mol)
O/C=C\CCO.O=CO>>O=CCCCO.O=CO  -6.0  15.0
O/C=C\CCO.O=CO>>O=CC(CCO)C(O)O  -7.2  26.3
O/C=C\CCO.O=CO>>O=COC(O)CCCO  -15.8  31.4
O/C=C\CCO.O=CO>>OCC/C=C\OC(O)O  3.4  43.7
O/C=C\CCO.O=CO>>OC/C=C/C(O)C(O)O  1.7  44.9